Calculated relative energies of isomers, kJ/mol (gas phase, no zero-point energy; best shapes found; from a machine-learned potential)

| isomer | energy |
|---|---|
| CC(=O)NCc1ccoc1 | 0 |
| C=C1C(C=O)CN1C(C)=O | 102 ± 3 |
| C#CC(C=O)CNC(C)=O | 132 ± 3 |
| C#CC1=COC(C)(O)NC1 | 180 ± 3 |
| C#C[C@@H]1CN(C(C)=O)[C@H]1O | 185 ± 3 |

---

| isomer | energy |
|---|---|
| C/C(N)=C\C1(C)CS1 | 0 |
| C=C(/C=C(\C)N)SC | 6 ± 2 |
| C=C(N)/C=C(\C)SC | 16 ± 2 |
| CS[C@@H](C)[C@H]1CC1=N | 101 ± 2 |
| C[SH+][C-]1C=C(N)CC1 | 198 ± 2 |
| [CH-]=C([NH3+])/C=C(\C)SC | 307 ± 2 |

---

| isomer | energy |
|---|---|
| COC(=O)/C(=C\O)CC(C)C | 0 |
| COC(=O)C(C=O)CC(C)C | 18 ± 2 |
| COC(=O)/C(=C/O)CC(C)C | 28 ± 2 |
| CO/C(O)=C(/C=O)CC(C)C | 95 ± 2 |

---

| isomer | energy |
|---|---|
| CC(C)=C(C)CC=O | 0 |
| C=C(C)C(C)CC=O | 3 ± 1 |
| C[C@@H]1C[C@@]1(C)CC=O | 30 ± 1 |
| C[C@@H]1C[C@@]1(C)/C=C/O | 66 ± 1 |
| C=C1CC1(C)CCO | 122 ± 1 |